Isomers, calculated energies in kcal/mol (gas phase, electronic energies; best shapes found; from a machine-learned potential)

isomer,energy
S=C1C[C@H]2C[C@H]2S1,0.0
S=C/C=C/CC=S,17.3 ± 0.5
S=C/C=C\CC=S,19.1 ± 0.5
S=C=C[C@H]1C[C@H]1S,29.3 ± 0.5
S=CCC1CC1=S,36.2 ± 0.5
S=C1CC1/C=C/S,36.3 ± 0.5

isomer,energy
CC/C=C/OC(=N)CP(C)C,0.0
CP(C)C[C@]1(N)OC[C@@H]2C[C@@H]21,1.5 ± 0.8
CP(C)CC(=N)OCC1CC1,7.2 ± 0.8
CP(C)/C=C(\N)OCC1CC1,12.5 ± 0.8

isomer,energy
C[C@H]1SCCC2=NCCC[C@H]21,0.0
C/C=C1\C(=N/C)CCSC1C,17.9 ± 0.8
C=NC1=C(CC)C(C)SCC1,21.9 ± 0.8
C/N=C1/CCSC(C)C12CC2,28.7 ± 0.8

isomer,energy
C=C(C)C(F)Cl,0.0
C/C(=C\F)CCl,0.8 ± 0.4
C/C(=C\Cl)CF,1.6 ± 0.4
C/C(Cl)=C\CF,2.3 ± 0.4
C[C@]1(F)C[C@@H]1Cl,9.1 ± 0.4

isomer,energy
CNC(=O)CCF,0.0
COC(=N)CCF,17.4 ± 0.5
CO/C(N)=C/CF,26.3 ± 0.5
CO/C(N)=C\CF,30.7 ± 0.5

isomer,energy
CO[C@H]1O[C@]2(C)C[C@@]1(C)SP2,0.0
CO[C@H]1O[C@H](C)[C@H]2PS[C@@]12C,8.5 ± 0.8
CO[C@H]1OC(C)=C[C@@]1(C)SP,14.2 ± 0.8
CO/C=C(\SP)C(C)C(C)=O,19.5 ± 0.8
C=C=C[C@@](C)(SP)[C@H](O)OC,40.5 ± 0.8

isomer,energy
N=CCC1C=N1,0.0
C=CNC1C=N1,5.0 ± 0.4
C=CNN1C=C1,57.0 ± 0.4

isomer,energy
O=C/C(CO)=N\C=C=S,0.0
O=C=C(CO)/N=C\C=S,1.4 ± 0.7
OC1OC/C1=N/C=C=S,13.2 ± 0.6
O/C=C(/CO)N=C=C=S,14.6 ± 2.1

isomer,energy
BC/C(N)=N/OC,0.0
B/C=C(/N)NOC,2.6 ± 0.5
BCC(=N)NOC,10.9 ± 0.5

isomer,energy
CC1=C(S)COCN1,0.0
C[C@]12NCOC[C@H]1S2,3.1 ± 0.6
C=N/C(C)=C(/S)CO,12.8 ± 0.6
CC1=[NH+]COCC1[S-],29.8 ± 0.6